Isomers by computed energy, kJ/mol (electronic energies, gas phase; best shapes found; machine-learned potential, ±3 kJ/mol)

CC(=O)Oc1ccc(CF)[nH]1 < CC(=O)OC1C=CC(CF)=N1 < CC(=O)N/C(=C\C=C=O)CF < C=C(O)Oc1ccc(CF)[nH]1 < CC(=O)OC1=C[C@H]2[C@@H](F)[C@H]2N1
0, 60, 88, 115, 139

C=C1OC(=O)[C@@H](N)[C@@]1(C)OC < C=C1N[C@H](C(=O)O)[C@@]1(C)OC < COC1(C)C=COC(O)=C1N < C#C[C@](C)(OC)[C@H](N)C(=O)O < C[O+]1[C-]2COC(=O)[C@@H](N)[C@]21C
0, 53, 68, 114, 311

CN(C)c1ccc(CN)[nH]1 < CN(C)C1=NC(CN)C=C1 < CN(C)C1C=CC(CN)=N1 < CN(C)C(=N)/C=C\C=C\N < C[NH+](C)[c-]1ccc(CN)n1 < CN(C)C1=CCC2(CN2)N1
0, 21, 70, 71, 119, 125

CCC1=C(N)C(=N)NC1C < CC/C(=C(\N)C#N)C(C)N < CC[C@H](C(=N)C#N)[C@@H](C)N < CC[C@H]1[C@@H](N)C[C@@]1(N)C#N < CC[C@]1(C(N)=C=N)N[C@H]1C
0, 58, 68, 92, 229

Clc1ccc(-c2ccccc2)[nH]1 < ClC1=NC(c2ccccc2)C=C1 < ClC1=N/C(=C2/C=CC=CC2)C=C1
0, 64, 137

CC(C)[C@@H](C)[C@@H]1CS1 < C=C(C)C(CC)CS < C[C@H]1[C@H](CS)C1(C)C
0, 15, 35

C[SiH2]C1CC/C1=C/C(=N)F < C[SiH2]C1=C(/C=C(\N)F)CC1 < C[SiH2]C1CC=C1/C=C(\N)F < CCC(C#CC(=N)F)[SiH2]C < C[SiH2]CCCC#CC(=N)F < C[SiH2]C1CCC1=C=C(N)F
0, 30, 40, 52, 60, 118

CS(=O)(=O)c1ccc(CF)[nH]1 < CS(=O)(=O)C1=NC(CF)C=C1 < CS(=O)(=O)C1C=C/C(=C\F)N1
0, 75, 89

COCc1ccc(C#N)[nH]1 < COCC1=NC(C#N)C=C1 < N#CC1C=CC2(COC2)N1 < COCC1=NC(=C=N)C=C1
0, 86, 136, 143

C[C@H]1C[C@H](O)PO1 < O[PH]1=CCCCO1 < OC1CCCOP1 < C=CCC(O)PO < CCCOPC=O < OCCCC(O)=P < [OH2+]C1CCCO[P-]1
0, 4, 6, 51, 62, 90, 346